Calculated reactions, lowest barriers found (gas phase, electronic energies; reactants and products apart)

CN[C@@H](C)O[C@H](O)[C@@H](C)CO

| product | barrier (kcal/mol) | reaction energy (kcal/mol) | kind |
|---|---|---|---|
| CC(C=O)CO.CNC(C)O | 53 ± 1 | 13 ± 1 |  |

C=CCOC(C)(C)N

| product | barrier (kcal/mol) | reaction energy (kcal/mol) | kind |
|---|---|---|---|
| C=CCO.CC(C)=N | 51 ± 1 | 13 ± 1 |  |
| CC1COC(C)(C)N1 | 55 ± 1 | -17 ± 1 |  |
| C=C(C)N.C=CCO | 56 ± 1 | 17 ± 1 |  |
| CC1(C)NCCCO1 | 60 ± 1 | -13 ± 1 |  |
| C=CCN.CC(C)=O | 68 ± 1 | 6 ± 1 | loss of acetone |
| C=CCOC(=C)C.N | 77 ± 1 | 16 ± 1 | loss of ammonia |
| C.C=CCOC(C)=N | 99 ± 1 | 5 ± 1 | loss of methane |

C#CC(=N)C=O.[SiH3]P1CCC1

| product | barrier (kcal/mol) | reaction energy (kcal/mol) | kind |
|---|---|---|---|
| C#C/C(=C\[O-])[NH2+][SiH2]P1CCC1 | 34 ± 2 | -3 ± 1 | addition |
| NC(=C=CC1CCP1[SiH3])C=O | 73 ± 1 | -34 ± 1 | addition |

C=C(C)CC(C)(Cl)OC

| product | barrier (kcal/mol) | reaction energy (kcal/mol) | kind |
|---|---|---|---|
| C=C(C)/C=C(\C)OC.Cl | 34 ± 1 | 17 ± 1 | loss of hydrogen chloride |

B[SiH2]C(=C)C.OC(=S)CCS

| product | barrier (kcal/mol) | reaction energy (kcal/mol) | kind |
|---|---|---|---|
| B[SiH2]C(C)(C)SC(=O)CCS | 23 ± 1 | -25 ± 1 | addition |

N[C@@H]1CN2O[C@@]2(N=O)C1

| product | barrier (kcal/mol) | reaction energy (kcal/mol) | kind |
|---|---|---|---|
| N=CC(N)CC(=O)N=O | 48 ± 1 | -39 ± 2 |  |
| NC1C=NO/C(=N/O)C1 | 58 ± 1 | -27 ± 1 |  |

CCNC(=O)F.CP(O)C#CN

| product | barrier (kcal/mol) | reaction energy (kcal/mol) | kind |
|---|---|---|---|
| CCNC(O)(F)C(=C=N)P(C)O | 33 ± 1 | -6 ± 1 | addition |
| CCNC(=O)F.CP(O)C=C=N | 43 ± 1 | -11 ± 1 |  |
| CCC(=C=N)P(C)O.N=C(O)F | 81 ± 1 | 3 ± 1 |  |

B/N=C(/SC)C(N)C(=N)O

| product | barrier (kcal/mol) | reaction energy (kcal/mol) | kind |
|---|---|---|---|
| B/N=C(\SC)C(N)C(N)=O | 35 ± 1 | -15 ± 1 | [1,3] hydrogen shift |

C=C(Cl)C(=S)S.NC(CO)CCl

| product | barrier (kcal/mol) | reaction energy (kcal/mol) | kind |
|---|---|---|---|
| C=C(Cl)C(S)(S)OCC(N)CCl | 36 ± 1 | -3 ± 1 | addition |
| C/C(Cl)=C(/S)SNC(CO)CCl | 42 ± 1 | -10 ± 1 | addition |
| C/C(Cl)=C(/S)S[C@@H](Cl)[C@H](N)CO | 47 ± 2 | -17 ± 1 | addition |
| N[C@@H](CCl)COC[C@H](Cl)C(=S)S | 57 ± 1 | -13 ± 1 | addition |

CN1C=CC1=N

| product | barrier (kcal/mol) | reaction energy (kcal/mol) | kind |
|---|---|---|---|
| C/N=C/C=C=N | 19 ± 1 | -9 ± 1 | ring opening |
| C=N/C=C\C=N | 83 ± 1 | -14 ± 1 |  |

C=CCCNCCS

| product | barrier (kcal/mol) | reaction energy (kcal/mol) | kind |
|---|---|---|---|
| C=CC.C=NCCS | 49 ± 1 | 18 ± 1 | loss of propene |
| SCCNCC1CC1 | 76 ± 2 | 5 ± 1 |  |
| C=CCCNC.C=S | 77 ± 1 | 28 ± 1 |  |
| CC1CCN1CCS | 90 ± 1 | 3 ± 1 |  |

CCPF.Nc1nc[nH]c1O

| product | barrier (kcal/mol) | reaction energy (kcal/mol) | kind |
|---|---|---|---|
| CCP(F)[C@@]1(O)NC=N[C@@H]1N | 41 ± 1 | -12 ± 1 | addition |
| C[C@@H](PF)[C@]1(O)NCN=C1N | 53 ± 1 | -11 ± 1 | addition |
| NC1=N[C@@H](CCPF)N[C@@H]1O | 64 ± 1 | -12 ± 1 | addition |